Computed activation energies (gas phase, no zero-point energy; relative to separate molecules; closed-shell steps only; machine-learned potential)

FC12CSC=C1O2
→ [O-]C1=C(F)C[S+]=C1: barrier 30 ± 2 kJ/mol  (ring opening)
→ O=C(F)CS1#CC=1: barrier 145 ± 2 kJ/mol

---

C=NN(CO)C(O)CC
→ C=O.CCC(O)/N=N/C: barrier 180 ± 3 kJ/mol  (loss of formaldehyde)
→ C=NNC(O)CC.C=O: barrier 198 ± 3 kJ/mol  (loss of formaldehyde)
→ C#N.CCC(O)NCO: barrier 271 ± 3 kJ/mol  (loss of hydrogen cyanide)
→ C=NN(C=O)CO.CC: barrier 376 ± 3 kJ/mol  (loss of ethane)

---

CCCC/C=N\F
→ CCCCC(=N)F: barrier 253 ± 2 kJ/mol
→ CCCCC#N.F: barrier 261 ± 2 kJ/mol  (loss of hydrogen fluoride)
→ CC1CCC=N1.F: barrier 289 ± 2 kJ/mol  (loss of hydrogen fluoride)
→ CCC1CC=N1.F: barrier 289 ± 9 kJ/mol  (loss of hydrogen fluoride)
→ CCCC1C=N1.F: barrier 321 ± 9 kJ/mol  (loss of hydrogen fluoride)
→ C#N.CCCCF: barrier 340 ± 2 kJ/mol  (loss of hydrogen cyanide)
→ FNC1CCCC1: barrier 387 ± 2 kJ/mol

---

CCC(O)=C=S.NSN=S
→ CCC(=O)C(=S)N(S)SN: barrier 43 ± 3 kJ/mol  (addition)
→ CCC(=O)/C([S-])=S(/N)#[N+]S: barrier 78 ± 3 kJ/mol  (addition)

---

C=C(C)CCC(S)(Cl)C#N
→ CC1(C)CCC(Cl)(C#N)S1: barrier 178 ± 3 kJ/mol
→ C=C(C)CCC(=S)C#N.Cl: barrier 189 ± 3 kJ/mol  (loss of hydrogen chloride)
→ C=C(C)C/C=C(\S)C#N.Cl: barrier 218 ± 3 kJ/mol  (loss of hydrogen chloride)
→ C=C(C)CCC1(Cl)SC1=N: barrier 281 ± 3 kJ/mol
→ C=C(C)CC.N#CC(=S)Cl: barrier 358 ± 3 kJ/mol

---

CC1=C2CC=C(N1)O2
→ CC1=C2CC2C(=O)N1: barrier 91 ± 10 kJ/mol  ([1,3] shift of a group)
→ C=C1N[C@]23CC[C@]12O3: barrier 104 ± 3 kJ/mol
→ C[C@H]1N[C@]23C=C[C@]12O3: barrier 154 ± 3 kJ/mol
→ CC1=N[C@]23CC[C@]12O3: barrier 172 ± 9 kJ/mol